Computed reactions and their energies (gas phase, no zero-point energy; relative to the pair in contact; products in contact; from a machine-learned potential, ±0.05 eV)

C[O-:2].N#Cc1ccc(-c2ccccc2)c[cH:1]1>>C[OH:2].N#Cc1ccc(-c2ccccc2)c[c-:1]1
broken C1–H3; formed H3–O2
ΔE = -0.02 eV